Calculated start, saddle point and product (gas phase, electronic energies; ±0.5 kcal/mol)

C=CCC=C=O.[Cl-] → C=CC/C=C(\[O-])Cl (addition)

Reactant (Å):
C -0.245 0.067 -1.135
C 0.391 0.004 -2.273
O 0.959 -0.065 -3.298
C -0.184 -1.072 -0.149
C 0.362 -0.698 1.204
C 0.472 0.544 1.674
H -0.782 1.000 -0.904
H -1.190 -1.484 -0.008
H 0.417 -1.888 -0.560
H 0.647 -1.535 1.834
H 0.850 0.709 2.674
H 0.153 1.410 1.103
Cl -1.650 2.952 -0.091

Transition state (Å), 4 kcal/mol above it:
C -0.670 0.205 -0.760
C -0.062 0.486 -1.912
O 0.661 0.328 -2.822
C -0.271 -1.038 -0.016
C 0.446 -0.800 1.289
C 0.841 0.391 1.739
H -1.397 0.896 -0.379
H -1.154 -1.652 0.200
H 0.366 -1.662 -0.649
H 0.643 -1.683 1.892
H 1.354 0.485 2.687
H 0.660 1.284 1.157
Cl -1.217 2.702 -2.354

Product (Å), at 3 kcal/mol:
C -0.738 0.275 -0.721
C -0.182 0.629 -1.906
O 0.634 0.234 -2.701
C -0.284 -0.978 -0.037
C 0.460 -0.785 1.261
C 0.863 0.388 1.750
H -1.482 0.906 -0.269
H -1.132 -1.645 0.175
H 0.363 -1.540 -0.717
H 0.680 -1.689 1.825
H 1.404 0.449 2.685
H 0.663 1.300 1.203
Cl -1.049 2.402 -2.474

Bond lengths, start to saddle to product (Å; atoms in order): C2-Cl13 4.20, 2.54, 2.05